Computed reactions, easiest found (gas phase, electronic energies; relative to separate molecules; ±0.9 kcal/mol)

Start: Cc1[nH]cnc1Br.N#CC(=S)SN
- C[C@]12N[C@H](N=C1Br)S[C@]2(C#N)SN: reaction energy -2.6 kcal/mol; barrier 11.2 kcal/mol  ([4+2] cycloaddition)
- C[C@]12N[C@H](N=C1Br)N=C2C(=S)SN: reaction energy 11.9 kcal/mol; barrier 31.4 kcal/mol  ([4+2] cycloaddition)
- C=C1NC=NC1(Br)C(=N)C(=S)SN: reaction energy 4.5 kcal/mol; barrier 40.5 kcal/mol  (addition)
- C[C@]12N=C=C(SN)S[C@@]1(Br)N=CN2: reaction energy 30.6 kcal/mol; barrier 41.8 kcal/mol  ([4+2] cycloaddition)
- CC1=NC=NC1(Br)C(=N)C(=S)SN: reaction energy 1.2 kcal/mol; barrier 41.9 kcal/mol  (addition)